Calculated reactions, lowest barriers found (electronic energies, gas phase; products apart; ±0.6 kcal/mol)

Start: NNC1(S)CSCC1=O

| product | barrier (kcal/mol) | reaction energy (kcal/mol) | kind |
|---|---|---|---|
| N[NH2+]C1([S-])CSCC1=O | 32.4 | 15.0 | [1,3] hydrogen shift |
| NN[C@@]12CSC[C@]1(O)S2 | 37.3 | 7.6 |  |
| N/N=C1\CSCC1=O.S | 43.4 | 11.2 | loss of hydrogen sulfide |
| NNC1=CSCC1=O.S | 68.8 | 10.5 | loss of hydrogen sulfide |
| CSCC(=O)C(=S)NN | 76.4 | -1.7 |  |
| CSCC1(S)NNC1=O | 80.1 | 10.7 |  |
| NNC1(S)CSC=C1O | 80.6 | 11.2 | [1,3] hydrogen shift |